Hydrogen shift: 6 computed examples (electronic energies, gas phase; closed-shell steps only; from a machine-learned potential)

(barrier, reaction energy; kcal/mol)
- CC1=NOCN1 → CC1=N[OH+]C[N-]1: 64 ± 1, 40 ± 1
- [SiH3][C@@]12BOCC[C@@H]1C2 → [SiH3][C@@]12[BH2-][O+]=CC[C@@H]1C2: 59 ± 1, 42 ± 1
- CC[C@@]1(Cl)[CH-][NH+]=C[C@H]1C → CCC1(Cl)CNC=C1C: 33 ± 1, -30 ± 1
- C[C@@]12C[C@@H]1NCC2=O → C[C@@]12[CH-][C@@H]1[NH2+]CC2=O: 70 ± 1, 64 ± 1
- O=C1CNNC(=O)C=N1 → O=C1CN=[NH+]C([O-])=CN1: 55 ± 1, 21 ± 2
- CCC1=CNCN(C)C1O → CCC1=C[N-]C[NH+](C)C1O: 53 ± 1, 31 ± 1